Calculated barriers (electronic energies, gas phase; relative to the pair in contact; closed-shell steps only; ±1.5 kJ/mol)

reactant: C=N[CH2:1][OH:2].[Cl-:3]
product: C=N[CH-:1][Cl:3].[OH2:2]
bonds: broken C1–O2, C1–H4; formed C1–Cl3, O2–H4
barrier: 240 kJ/mol